Isomers by computed energy, kJ/mol (gas phase, no zero-point energy; best shapes found; machine-learned potential)

isomer,energy
C/N=C1/C=CCC(=O)C1C,0
C/C=C1/CC=C/C(=N/C)O1,44 ± 3
C=CC(=O)C/C=C\C=N\C,99 ± 3
C=C[C@]12C[C@H]1C/C(=N/C)O2,100 ± 3
CN=C=C[C@H]1CC(=O)[C@H]1C,137 ± 3
C/C=C(O)/C=C\C=C=NC,148 ± 3

isomer,energy
CNCC(O)(OC)OC,0
COC(CN)(OC)OC,33 ± 3
COCC(N)(OC)OC,47 ± 3
COC(N)C(OC)OC,55 ± 3

isomer,energy
C=C(C)C(Br)CNS,0
C=C(C)C(CBr)NS,13 ± 2
C=C(C)C(Br)C[NH2+][S-],47 ± 2

isomer,energy
C/N=C/C(N)CSC,0
CN/C=C(/N)CSC,9 ± 2
CN[C@H]1N[C@H]1CSC,74 ± 2
C/N=[C-]/C([NH3+])CSC,254 ± 2

isomer,energy
CC#C/C(=C/CF)C(C)C,0
C=CC(=C=C(C)F)C(C)C,0
CC=C=C(/C=C/F)C(C)C,2 ± 3

isomer,energy
C/C=C/C=C/C(C)(N)Cl,0
C=CC(=C)CC(C)(N)Cl,5 ± 3
CCCC#CC(C)(N)Cl,74 ± 3
C[C@H]1C/C1=C\[C@](C)(N)Cl,83 ± 3
C=C1[C@H](C)[C@H]1[C@](C)(N)Cl,96 ± 3

isomer,energy
C=C1C=C(C)CCCC1,0
C=C1CC[C@H]2C[C@@H](C)[C@@H]12,29 ± 2
C=CC/C(C)=C\C(=C)C,76 ± 2
C=C=C/C(C)=C\CCC,119 ± 2

isomer,energy
N=C/C=C/C=[NH+]\[S-],0
N=CC=C=CNS,83 ± 2
N/C=C\C#CNS,88 ± 2
[NH2+]=CC=C=C[N-]S,195 ± 9

isomer,energy
F[C@H]1CCN1S[C@]1(CCl)CO1,0
FCN1C[C@H]1S[C@]1(CCl)CO1,27 ± 3
FN1CC[C@H]1S[C@]1(CCl)CO1,156 ± 3

isomer,energy
CC(=O)C(C)(C)C=O,0
CC1=C(C)OC(O)C1,6 ± 1
CC(C)=C(C)OC=O,10 ± 1